Easiest reactions found, calculated (gas phase, electronic energies; relative to separate molecules)

reaction, barrier, reaction energy (kcal/mol)
CC(C)CF.O=[O+][O-]>>CC(C)(CF)OOO,22.7 ± 2.1,-48.0 ± 0.6